Calculated reactions (gas phase, electronic energies; relative to separate molecules)

# Cc1ccc(O)o1.Nc1conn1
→ C[C@H]1OC(O)=C[C@@H]1[C@H]1ON=NC1=N: Ea = 1.75 ± 0.04 eV  (addition)
→ C[C@]1(c2onnc2N)C=C[C@H](O)O1: Ea = 1.85 ± 0.04 eV  (addition)
→ C[C@]1([C@H]2ON=NC2=N)CC=C(O)O1: Ea = 1.87 ± 0.05 eV  (addition)
→ Cc1oc(O)cc1C1ONN=C1N: Ea = 2.39 ± 0.04 eV  (addition)
→ C=C1OC(O)=CC1N1NC(N)=CO1: Ea = 2.55 ± 0.04 eV  (addition)
# CC1N=C(O)S1.O=C(Cl)C1NN1
→ CC1NC(=O)S1.O=C(Cl)C1NN1: Ea = 0.35 ± 0.04 eV
# CO[C@H](S)[C@H]1C[C@H]1C
→ CO.C[C@@H]1C[C@@H]1C=S: Ea = 1.67 ± 0.02 eV  (loss of methanol)
→ CO/C=C1/CC1C.S: Ea = 2.71 ± 0.02 eV  (loss of hydrogen sulfide)
→ C=C(CC)C(S)OC: Ea = 3.25 ± 0.09 eV
→ CC1C/C1=C\S.CO: Ea = 3.26 ± 0.03 eV  (loss of methanol)
→ CO/C(S)=C/C(C)C: Ea = 3.27 ± 0.09 eV
# C=CC(C)C/N=N/C(=C)CC
→ C=CC(C)CN1CC(CC)=N1: Ea = 1.75 ± 0.03 eV  (ring closure (ring of 4))
→ C=CC(C)/C=N/NC(=C)CC: Ea = 2.82 ± 0.03 eV  ([1,3] hydrogen shift)
→ C=CC(C)/C=N\NC(=C)CC: Ea = 2.93 ± 0.03 eV